Calculated reactions, lowest barriers found (gas phase, no zero-point energy; reactants and products apart; ±0.03 eV)

From CC(=O)CCC(O)[Si](C)(C)C
- C[C@]1(O)CC[C@@H]([Si](C)(C)C)O1: Ea = 1.50 eV, reaction energy -0.24 eV
- C[C@]1(O)CC[C@H]([Si](C)(C)C)O1: Ea = 1.62 eV, reaction energy -0.25 eV
- C=C(C)O.C=C(O)[Si](C)(C)C: Ea = 2.61 eV, reaction energy +1.20 eV
- CC(=O)C/C=C/[Si](C)(C)C.O: Ea = 3.00 eV, reaction energy +0.39 eV
- C.C[Si](C)(C)C1CCC(=O)O1: Ea = 3.05 eV, reaction energy -0.29 eV
- C.C[Si](C)(C)C(O)CC=C=O: Ea = 3.95 eV, reaction energy +1.22 eV
- CCC(C)=O.C[Si](C)(C)C=O: Ea = 3.95 eV, reaction energy +0.82 eV
- C=C=O.CCC(O)[Si](C)(C)C: Ea = 3.97 eV, reaction energy +1.29 eV
- C=[Si](C)C.CC(=O)CCCO: Ea = 4.06 eV, reaction energy +2.14 eV


From C=C/C=C/OC.C=C=CCCl
- COC1C=CCC/C1=C\CCl: Ea = 1.00 eV, reaction energy -2.25 eV